Isomers, calculated energies in eV (gas phase, no zero-point energy; best shapes found; machine-learned potential)

isomer,energy
O=C=CC1CS1,0.00
O=C=CCC=S,0.09 ± 0.02
C#COC1CS1,1.83 ± 0.02
[C-]1=CSCC=[O+]1,2.69 ± 0.02
O=C=C[S+]1[CH-]C1,2.71 ± 0.02

isomer,energy
NC(=S)C1=C(O)CCC1,0.00
NC(=S)C1CCCC1=O,0.04 ± 0.03
N/C(S)=C1/CCCC1=O,0.36 ± 0.03
N=C(S)C1CCCC1=O,0.59 ± 0.03
CCCC1C(=O)NC1=S,0.67 ± 0.03
O[C@]12CCC[C@H]1C(=S)N2,0.67 ± 0.03

isomer,energy
CC/C(C=O)=C/NC,0.00
CC/C(C=O)=C\NC,0.05 ± 0.02
CCC1=COC1NC,1.34 ± 0.02

isomer,energy
C[C@H]1CC[C@H](F)SC1,0.00
CC[C@H]1CC[C@H](F)S1,0.01 ± 0.02
C[C@@H]1CS[C@@H](CF)C1,0.15 ± 0.02
C=C(C)CCC(F)S,0.84 ± 0.02
CC(CF)CCC=S,0.93 ± 0.02
CC(CS)C/C=C\F,0.95 ± 0.02
CC(CS)C/C=C/F,0.97 ± 0.02

isomer,energy
CC[C@]1(F)N[Si@@H](C)O[C@@H]1C,0.00
CCC1(F)N[SiH2]OC1(C)C,0.43 ± 0.03
CCC(F)(N[SiH2]C)C(C)=O,1.66 ± 0.03
C=C(O)C(F)(CC)N[SiH2]C,2.12 ± 0.03

isomer,energy
CC1N(C)COP1C#N,0.00
C=CN(C)COPC#N,0.76 ± 0.03
C=CN(C)COP1#CN1,2.79 ± 0.03

isomer,energy
CC#CC(=O)CBr,0.00
CC#CC(Br)C=O,0.18 ± 0.02
C=C=C=C(Br)CO,0.99 ± 0.02
CC#CC1(Br)CO1,1.15 ± 0.02
CC1=C=C(Br)CO1,1.37 ± 0.02
CC(Br)=C=C1CO1,1.51 ± 0.02

isomer,energy
CC1=CC=CC(=O)C1,0.00
C=C(C)/C=C/C=C=O,1.14 ± 0.01
C=C(C)C1C=CC1=O,1.45 ± 0.01

isomer,energy
C=CC1(CBCC)SC1=C,0.00
C#C[C@]1(CBCC)S[C@@H]1C,0.25 ± 0.03
C#CC(S)(C=C)CBCC,0.61 ± 0.03

isomer,energy
NC(C=C=CCl)OC=S,0.00
N[C@H]1OCS[C@@H]1C#CCl,0.07 ± 0.03
N=COCSC=C=CCl,0.20 ± 0.03